Loss of hydrogen fluoride, calculated (gas phase, no zero-point energy; products apart; closed-shell steps only; ±0.5 kcal/mol)

barrier, reaction energy in kcal/mol
CC[C@](C)(F)[C@H](C)CF → C=C(CC)C(C)CF.F: 57.2, +18.1
CNS/C=C\CF → C=C=CSNC.F: 75.3, +21.9
C/C=C1\SN(C)[C@H](F)N[C@H]1C → C/C=C1\SN(C)C=NC1C.F: 26.2, +8.8
NC(=O)N[C]F → F.[C-]#[N+]C(N)=O: 51.4, -1.5
C/C=C(/F)B(C)OC → CC#CB(C)OC.F: 67.8, +12.3
C[C@@H](C=O)[C@H](C)F → C/C=C(/C)C=O.F: 58.1, +10.9